Isomers, calculated energies in kJ/mol (gas phase, no zero-point energy; best shapes found; from a machine-learned potential, ±1.3 kJ/mol)

CC(=O)C(CO)CO  0
CC(O)/C(=C\O)CO  50
C=CC(O)(CO)CO  75
CC1OC1(CO)CO  109
C/C=[O+]\[C-](CO)CO  305